Computed reactions and their energies (gas phase, electronic energies; reactants and products apart; closed-shell steps only)

reaction, reaction energy (kJ/mol)
C/C=N\c1nnsc1C.C=C=C=NCS -> C=C1/C(=N\CS)N(c2nnsc2C)C1C | -208 ± 4
F[C@@H]1[C@@H](F)[C@H]2C[C@@H]1O2 -> C=C[C@H](F)[C@@H](F)C=O | -28 ± 2
F[C@@H]1[C@@H](F)[C@H]2C[C@@H]1O2 -> F[C@@H]1[C@@H]2C[C@H]1O[C@@H]2F | -17 ± 2
F[C@@H]1[C@@H](F)[C@H]2C[C@@H]1O2 -> O[C@@H]1C=C[C@H](F)[C@H]1F | -82 ± 2
F[C@@H]1[C@@H](F)[C@H]2C[C@@H]1O2 -> F.FC1=C[C@@H]2C[C@H]1O2 | 128 ± 2
F[C@@H]1[C@@H](F)[C@H]2C[C@@H]1O2 -> F[C@H]1[C@H]2CC[C@]1(F)O2 | -42 ± 2
CS/N=C(/[O-])C(N)=[NH2+] -> CS/N=C(/O)C(=N)N | -43 ± 2
CS/N=C(/[O-])C(N)=[NH2+] -> C=S.N=C([O-])C(N)=[NH2+] | 32 ± 2
CC(=S)C(=O)N(O)S -> CC1(S)SN(O)C1=O | -2 ± 2
CC(=S)C(=O)N(O)S -> CC1(S)ON(S)C1=O | 18 ± 2
CC(=S)C(=O)N(O)S -> CC(=S)C(=O)N=S.O | -8 ± 9
CC(=S)C(=O)N(O)S -> C=C(S)/C(O)=[N+](/O)[S-] | 54 ± 2
CC(=S)C(=O)N(O)S -> CC(=S)C(=O)N=O.S | 117 ± 2
CC(=S)C(=O)N(O)S -> C=C(S)C(=O)N(O)S | 11 ± 2
C[C@@H](O)O[C@H](O)N(C)[C@@H](N)S -> CC(O)OC(O)[NH+](C)C(N)[S-] | 43 ± 3
C[C@@H](O)O[C@H](O)N(C)[C@@H](N)S -> C[C@@H](O)O[C@H](O)N(C)[C@@H]([NH3+])[S-] | 56 ± 3
C[C@@H](O)O[C@H](O)N(C)[C@@H](N)S -> CC=O.CN(C(O)O)C(N)S | 52 ± 3
CCC(C)C[SiH2]O -> CCC(C)C.O=[SiH2] | 180 ± 2
CCC(C)C[SiH2]O -> CC(C)C(C)[SiH2]O | 5 ± 2
CCC(C)C[SiH2]O -> C/C=C\C.C[SiH2]O | 80 ± 2
CCC(C)C[SiH2]O -> CC[C@@H](C)[Si@@H](C)O | -42 ± 2
O=C1COCPC1 -> C=PCC(=O)CO | 20 ± 2
O=C1COCPC1 -> C=C(O)COC=P | 111 ± 2
O=C1COCPC1 -> C=C(O)CPC=O | 27 ± 2
O=C1COCPC1 -> OC12COCP1C2 | 52 ± 2
O=C1COCPC1 -> C=PCOCC=O | 115 ± 2
O=C1COCPC1 -> OC1=COCPC1 | 38 ± 2
N=C(N=C=S)NCCO -> N#CNCCO.N#CS | 114 ± 3
N=C(N=C=S)NCCO -> NC1(N=C=S)NCCO1 | -1 ± 3
N=C(N=C=S)NCCO -> C=CO.N=C(N)N=C=S | 74 ± 3